Easiest computed reactions found for FC(F)C1CN1, by partner (electronic energies, gas phase; reactants and products apart; closed-shell steps only)

| partner | products | barrier (kcal/mol) | reaction energy (kcal/mol) |
|---|---|---|---|
| phosphaethene | CPN1CC1C(F)F | 28.8 ± 0.6 | -31.9 ± 0.6 |
| hydroxyborane | OB[C@@H]1N[C@H]1C(F)F.[H][H] | 40.6 ± 0.6 | -1.6 ± 0.6 |
| formic acid | O.O=CN1CC1C(F)F | 42.7 ± 0.6 | 4.7 ± 0.6 |
| silane | FC(F)C1CN1[SiH3].[H][H] | 43.2 ± 0.5 | -5.8 ± 0.5 |
| hydrogen sulfide | NCC(S)C(F)F | 50.5 ± 0.5 | -31.7 ± 0.5 |
| methyl vinyl ether | CO[C@@H](C)N1C[C@@H]1C(F)F | 51.4 ± 0.7 | -22.8 ± 0.7 |
| methanethiol | CSC(CN)C(F)F | 54.9 ± 2.1 | -34.0 ± 0.6 |
| methylamine | CNCC(N)C(F)F | 59.4 ± 0.6 | -31.4 ± 0.6 |
| water | NC(CO)C(F)F | 59.7 ± 0.5 | -24.9 ± 0.5 |
| hydroxylamine | NCC(NO)C(F)F | 60.7 ± 0.6 | -29.3 ± 0.6 |
| ammonia | NCC(N)C(F)F | 62.2 ± 0.5 | -28.0 ± 0.5 |